Partners for N/C=C\O: lowest computed barriers found (gas phase, electronic energies; relative to separate molecules; products in contact)

barrier and reaction energy in kJ/mol
hydrogen chloride → [Cl-].[NH2+]=CCO   34 ± 1   -24 ± 1
N,N-dimethylvinylamine → C[C@H]([C@@H](N)C=O)N(C)C   69 ± 3   -101 ± 3
cyclopentadiene → N[C@H]1[C@@H](O)[C@H]2C=C[C@@H]1C2   91 ± 3   -102 ± 3
2-methoxybutadiene → C=C[C@](C)(OC)[C@H](N)C=O   95 ± 3   -98 ± 3
vinyl alcohol → NC(CO)CC=O   104 ± 2   -109 ± 2
pyrrole → N[C@H](C=O)[C@@H]1CC=CN1   140 ± 3   -18 ± 3